Ring opening, calculated (electronic energies, gas phase; closed-shell steps only)

(reaction energy, barrier; kJ/mol)
S=C=C1NN2CC12 → [S+]#CC1=CC[N-]N1: -30 ± 9, 44 ± 2
NC1C/C1=C\C(=O)F → C=C(C=[NH2+])/C=C(/[O-])F: +27 ± 9, 79 ± 2
O=CC1(F)NS1 → O=C/C(F)=[NH+]\[S-]: +9 ± 2, 88 ± 2
O=CC1=CC(NO)C1=O → O=C=C(C=O)/C=C/NO: -44 ± 3, 88 ± 3
C/C(S[BH-](C=N)C1CO1)=[N+]1\SN1Cl → C/C(=N/[S+]=N/Cl)S[BH-](C=N)C1CO1: -106 ± 4, 89 ± 4
FN1N2NN12 → F/N=[N+]1/[N-]N1: +13 ± 2, 91 ± 8
C[C@@H]1C=C2C=C(N)[C@H]21 → C/C=C\C1=CC(N)=C1: -41 ± 2, 112 ± 3
OCNCN1NO1 → N=[N+]([O-])CNCO: -206 ± 2, 115 ± 9
C=C(O)C(C)C1=COC1 → C=C(O)C(C)C(=C)C=O: -104 ± 2, 117 ± 2
C=C1C=NC1S → C=C=C/N=C/S: +16 ± 2, 146 ± 2
C[C@@](O)(F)N1N[C@H]1S → CC(O)(F)[N-]/[NH+]=C/S: +24 ± 2, 178 ± 2
CN1CC12CN2C → [CH2-]/[N+](C)=C1\CN1C: +100 ± 2, 217 ± 2
CC1=C(F)SCO1 → C=[O+]/C(C)=C(/F)[S-]: +156 ± 2, 240 ± 9